Easiest reactions found, calculated (electronic energies, gas phase; relative to separate molecules; from a machine-learned potential)

C=C/C=C/OC.CS(=O)CC#N
* COC=C=CCC(=N)CS(C)=O, energy change 25 ± 4 kJ/mol, barrier 202 ± 4 kJ/mol  (addition)
* C=CC(COC)N=C=CS(C)=O, energy change 48 ± 4 kJ/mol, barrier 219 ± 4 kJ/mol  (addition)

C=C/C=C/OC.N#CCCC#N
* COC1C=CCC(CCC#N)=N1, energy change -104 ± 4 kJ/mol, barrier 104 ± 4 kJ/mol  ([4+2] cycloaddition)
* CO/C=C/[C@@H](C)[C@@H](C#N)CC#N, energy change -92 ± 4 kJ/mol, barrier 218 ± 9 kJ/mol  (addition)

C=C/C=C\OC.C=CCC#N
* CO/C=C\C(C)C/C=C/C#N, energy change -106 ± 3 kJ/mol, barrier 128 ± 3 kJ/mol  (addition)
* C=CC=C=NC(C)/C=C\OC, energy change 19 ± 3 kJ/mol, barrier 152 ± 3 kJ/mol  (addition)
* C=C=C[C@@H](OC)[C@H](C)CC#N, energy change -52 ± 3 kJ/mol, barrier 202 ± 3 kJ/mol  (addition)